[R]CC=C=O with water (addition): calculated barriers for 6 substituents R (electronic energies, gas phase; relative to separate molecules; lowest routes found; from a machine-learned potential, ±0.5 kcal/mol)

R = trifluoromethyl: O.O=C=CCC(F)(F)F → O=C(O)CCC(F)(F)F

| R | barrier (kcal/mol) | reaction energy (kcal/mol) |
|---|---|---|
| cyano | 39 | -41 |
| acetamido | 40 | -40 |
| trifluoromethyl | 40 | -39 |
| cyanomethyl | 40 | -40 |
| hydroxymethyl | 41 | -38 |
| 2-oxopropyl | 42 | -39 |